Lowest calculated barriers found (electronic energies, gas phase; reactants and products apart; closed-shell steps only)

CC1=C(CC=O)C1
* C=C1C[C@]12C[C@@H]2O, activation energy 180 ± 1 kJ/mol, ΔE 59 ± 1 kJ/mol
* C=C(C)/C=C\C=O, activation energy 243 ± 1 kJ/mol, ΔE -130 ± 1 kJ/mol
* CC1=C[C@]12C[C@H]2O, activation energy 256 ± 1 kJ/mol, ΔE 116 ± 1 kJ/mol
* CC1=C(/C=C/O)C1, activation energy 269 ± 1 kJ/mol, ΔE 9 ± 1 kJ/mol
* C=C1C=C1C.C=O, activation energy 292 ± 1 kJ/mol, ΔE 140 ± 1 kJ/mol
* CC12CC1=CCO2, activation energy 305 ± 1 kJ/mol, ΔE 82 ± 1 kJ/mol

---

CCN1C(Cl)=C(Cl)C1C
* C/C=C(Cl)/C(Cl)=N/CC, activation energy 114 ± 3 kJ/mol, ΔE -83 ± 3 kJ/mol
* C=C.C[C@H]1N=C(Cl)[C@H]1Cl, activation energy 213 ± 3 kJ/mol, ΔE 60 ± 3 kJ/mol
* C[C@H](Cl)N1C=C(Cl)[C@H]1C, activation energy 322 ± 3 kJ/mol, ΔE -2 ± 3 kJ/mol
* CC.CC1=C(Cl)C(Cl)=N1, activation energy 326 ± 9 kJ/mol, ΔE 176 ± 3 kJ/mol

---

C/C=C(/CC)SNC
* C=N.CCC(=S)CC, activation energy 172 ± 2 kJ/mol, ΔE 39 ± 2 kJ/mol
* C=CC(=S)CC.CN, activation energy 202 ± 2 kJ/mol, ΔE 43 ± 2 kJ/mol

---

C=NC(C)(O)N1OO1.O=C(Cl)CF
* CC(O)(NCO/C(Cl)=C/F)N1OO1, activation energy 145 ± 4 kJ/mol, ΔE 33 ± 4 kJ/mol

---

[O-]C1=COC[NH+]=C1
* C=[NH+]/C=C(/[O-])C=O, activation energy 51 ± 2 kJ/mol, ΔE -48 ± 2 kJ/mol
* OC1=CNCO[C]1, activation energy 203 ± 2 kJ/mol, ΔE 57 ± 2 kJ/mol
* [O-]C1=C=[NH+]COC1, activation energy 212 ± 2 kJ/mol, ΔE 43 ± 2 kJ/mol
* [O-]C1=C[OH+]CN=C1, activation energy 253 ± 2 kJ/mol, ΔE 140 ± 2 kJ/mol
* O=C1C=NCOC1, activation energy 262 ± 9 kJ/mol, ΔE -120 ± 2 kJ/mol

---

N[C@]12N[C@](N)(O)[C@H]1[C@@H]2CCl
* NC(=O)[C@H]1[C@H](CCl)C1(N)N, activation energy 126 ± 3 kJ/mol, ΔE -140 ± 3 kJ/mol
* N=C(N)C(/C=C(\N)O)CCl, activation energy 175 ± 3 kJ/mol, ΔE -123 ± 3 kJ/mol
* N=C1[NH2+][C@](N)(O)[CH-][C@@H]1CCl, activation energy 273 ± 3 kJ/mol, ΔE 122 ± 3 kJ/mol

---

C=C1[C@H]2[C@H](C)[C@@H](C)[C@@H]12
* C=C[C@@H](C)[C@H]1C=C1C, activation energy 241 ± 1 kJ/mol, ΔE 41 ± 1 kJ/mol
* C=C1C=C[C@H](C)[C@H]1C, activation energy 347 ± 2 kJ/mol, ΔE -177 ± 1 kJ/mol
* C[C@H]1[C@@H]2[C@H]3[C@]2(C)[C@]31C, activation energy 348 ± 9 kJ/mol, ΔE 65 ± 1 kJ/mol

---

CNC(C)C(=O)CBr
* C/N=C/C(C)(O)CBr, activation energy 188 ± 2 kJ/mol, ΔE 1 ± 2 kJ/mol
* C[C@H]1N(C)[C@@]1(O)CBr, activation energy 243 ± 2 kJ/mol, ΔE 68 ± 2 kJ/mol

---

CC[SiH]1CS1.COC(=O)S
* CC[SiH](OC)SCC(=O)S, activation energy 155 ± 3 kJ/mol, ΔE -179 ± 3 kJ/mol
* CC[Si]1(OC)CS1.O=CS, activation energy 163 ± 3 kJ/mol, ΔE -84 ± 3 kJ/mol
* CC[Si]1(SC(=O)OC)CS1.[H][H], activation energy 198 ± 3 kJ/mol, ΔE -54 ± 3 kJ/mol

---

CN/C(=C(\C)F)C(O)OC
* CN/C(C=O)=C(\C)F.CO, activation energy 174 ± 3 kJ/mol, ΔE 34 ± 3 kJ/mol
* C=O.CN/C(=C\O)C(C)F, activation energy 217 ± 3 kJ/mol, ΔE 46 ± 3 kJ/mol
* C[NH2+]/C(=C(\C)F)[C-](O)OC, activation energy 315 ± 3 kJ/mol, ΔE 267 ± 3 kJ/mol
* C.CN/C(C(=O)O)=C(\C)F, activation energy 397 ± 3 kJ/mol, ΔE -80 ± 3 kJ/mol

---

CC(CC#N)C(S)=C=NCN
* C[C@H](CC#N)[C@H]1S/C1=N\CN, activation energy 189 ± 3 kJ/mol, ΔE -19 ± 3 kJ/mol
* CC(CC#N)C([S-])=C=[NH+]CN, activation energy 195 ± 4 kJ/mol, ΔE 51 ± 3 kJ/mol
* C=N.CC(CC#N)C(S)=C=N, activation energy 197 ± 3 kJ/mol, ΔE 89 ± 3 kJ/mol
* C[C@H]1CC(=N)[C@@]12S/C2=N\CN, activation energy 225 ± 3 kJ/mol, ΔE 57 ± 3 kJ/mol
* C[C@H]1CC(=N)[C@]12S/C2=N\CN, activation energy 235 ± 3 kJ/mol, ΔE 58 ± 3 kJ/mol
* CC(CC#N)C(=S)/C=N/CN, activation energy 237 ± 9 kJ/mol, ΔE -43 ± 3 kJ/mol
* CC1CC(=N)SC1=C=NCN, activation energy 262 ± 3 kJ/mol, ΔE -8 ± 3 kJ/mol
* CC(C#C/N=C/N)CC#N.S, activation energy 272 ± 3 kJ/mol, ΔE 71 ± 3 kJ/mol
* C=C=N.C=CC(S)=C=NCN, activation energy 321 ± 3 kJ/mol, ΔE 209 ± 3 kJ/mol

---

C=C(C)C(CN)(OC)SC
* C=S.COC(CN)=C(C)C, activation energy 182 ± 3 kJ/mol, ΔE 111 ± 3 kJ/mol
* C=O.CSC(CN)=C(C)C, activation energy 204 ± 3 kJ/mol, ΔE 46 ± 3 kJ/mol
* C=N.COC(SC)=C(C)C, activation energy 218 ± 3 kJ/mol, ΔE 83 ± 3 kJ/mol
* C=C(C)/C(=C/N)SC.CO, activation energy 286 ± 3 kJ/mol, ΔE 24 ± 3 kJ/mol
* C=C(C)C(S)(CNC)OC, activation energy 324 ± 3 kJ/mol, ΔE 19 ± 3 kJ/mol